Calculated reactions (gas phase, electronic energies; relative to separate molecules)

reaction, barrier (kcal/mol)
CCO.O=CCC(F)F -> CCOC(O)CC(F)F | 30.2 ± 0.7
CCO.O=CCC(F)F -> CC(F)F.CCOC=O | 62.3 ± 0.7
CC(=O)CCC(=O)[SiH3] -> CC1(O)CC=C([SiH3])O1 | 40.1 ± 0.6
CC(=O)CCC(=O)[SiH3] -> CC1CCC(=O)[SiH2]O1 | 40.2 ± 0.6
CC(=O)CCC(=O)[SiH3] -> CC1=CCC(O)([SiH3])O1 | 41.7 ± 0.6
CC(=O)CCC(=O)[SiH3] -> CC1(O)CCC(=[SiH2])O1 | 51.7 ± 0.6
CC(=O)CCC(=O)[SiH3] -> C[C@@]12CC[C@@H](O1)[SiH2]O2 | 54.3 ± 0.6
CC(=O)CCC(=O)[SiH3] -> CC(=O)CCC(O)=[SiH2] | 59.3 ± 0.6
CC(=O)CCC(=O)[SiH3] -> CC(=O)C/C=C(/O)[SiH3] | 64.2 ± 0.6
CC(=O)S(C)=O.O -> CC(=O)O.CSO | 17.2 ± 0.5
CC(=O)S(C)=O.O -> CS(=O)C(C)(O)O | 29.9 ± 0.5
C/N=C(/Br)CCC(O)P -> CN[C@@]1(Br)CC[C@@H](P)O1 | 52.1 ± 0.6
C/N=C(/Br)CCC(O)P -> C/N=C(/Br)CCC=P.O | 52.3 ± 0.6
C/N=C(/Br)CCC(O)P -> C/N=C(/Br)C/C=C/P.O | 71.2 ± 0.6
C/N=C(/Br)CCC(O)P -> C/N=C(/Br)CCC=O.P | 72.7 ± 2.1
C/N=C(/Br)CCC(O)P -> C=NC(=C)Br.CC(O)P | 83.9 ± 2.1